Isomers by computed energy, kcal/mol (gas phase, no zero-point energy; best shapes found)

CC1(C=O)COC(=O)C=CN1 < C/C(C=O)=C\OC(=O)CC=N < C=C(C=O)COC(=O)CC=N < COC(=O)/C=C\N=C(\C)C=O < CC(C=O)(CO)/N=C/C=C=O < CC(C=O)(C=O)NCC=C=O < C[C@]12[CH-][OH+][C@H](C=N1)C(=O)OC2
0.0, 9.8 ± 0.8, 13.0 ± 0.8, 15.9 ± 0.8, 27.1 ± 0.8, 31.7 ± 0.8, 90.5 ± 0.8

N=CSN=O < O=N/C=[NH+]/[S-] < O=NC1NS1 < O=N/C=[NH+]\[S-] < N=[S+]/C=N\[O-] < [O-]NC1N=[S+]1
0.0, 15.7 ± 2.0, 21.2 ± 0.3, 22.2 ± 2.0, 33.4 ± 2.1, 38.2 ± 2.0

O=CC1CCC(=O)N1 < O=C1CC/C(=C\O)N1 < CCC(C=O)N=C=O < O=CC1CCC(O)=N1 < NC(=O)CCC=C=O < O=C1C[C@H]2[C@@H](O)[C@H]2N1 < CCC(=O)/N=C/C=O < N=C(C=O)CCC=O < O=C1CC[C@H]2[C@H](O)N12
0.0, 6.3 ± 0.6, 9.8 ± 0.6, 10.2 ± 0.6, 10.9 ± 0.6, 18.7 ± 0.6, 23.5 ± 0.6, 26.5 ± 0.6, 28.7 ± 0.6

O=C1OCCC#CSC1=O < O=C1C(=S)[C@]23CCO[C@]12O3 < O=C=C1OCCC(=C=S)O1 < O=C(C#[O+])OCCC#C[S-]
0.0, 32.4 ± 0.7, 35.4 ± 0.7, 44.5 ± 2.1